Easiest reactions found, calculated (electronic energies, gas phase; relative to the pair in contact; products in contact)

{
 "reactant": "CS(=O)CC(=O)Cl.[Br-]",
 "reactions_kcal_mol": [
  {
   "product": "CS(=O)CC(=O)Br.[Cl-]",
   "barrier": 17.2,
   "reaction_energy": 16.3,
   "error": 0.8,
   "type": "substitution at carbon"
  },
  {
   "product": "CS(=O)CBr.[C-]#[O+].[Cl-]",
   "barrier": 51.4,
   "reaction_energy": 20.2,
   "error": 0.7,
   "type": "loss of chloride"
  },
  {
   "product": "[CH2-][S+](Br)CC(=O)O.[Cl-]",
   "barrier": 55.2,
   "reaction_energy": 14.9,
   "error": 0.6
  },
  {
   "product": "CBr.O=C(Cl)CS[O-]",
   "barrier": 64.4,
   "reaction_energy": 35.9,
   "error": 0.7,
   "type": "substitution at carbon"
  }
 ]
}

* * *

{
 "reactant": "O=C(Cl)Cc1ccc(C(F)(F)F)cc1.[Br-]",
 "reactions_kcal_mol": [
  {
   "product": "O=C(Br)Cc1ccc(C(F)(F)F)cc1.[Cl-]",
   "barrier": 12.9,
   "reaction_energy": 12.4,
   "error": 1.1,
   "type": "substitution at carbon"
  },
  {
   "product": "FC(F)(F)c1ccc(CBr)cc1.[C-]#[O+].[Cl-]",
   "barrier": 42.7,
   "reaction_energy": 15.8,
   "error": 1.1,
   "type": "loss of chloride"
  },
  {
   "product": "C=C=O.FC(F)(F)c1ccc(Br)cc1.[Cl-]",
   "barrier": 63.1,
   "reaction_energy": 38.2,
   "error": 1.1,
   "type": "loss of chloride"
  }
 ]
}

* * *

{
 "reactant": "O=C(Cl)CC(F)(F)F.[Br-]",
 "reactions_kcal_mol": [
  {
   "product": "O=C(Br)CC(F)(F)F.[Cl-]",
   "barrier": 9.9,
   "reaction_energy": 4.7,
   "error": 0.7,
   "type": "substitution at carbon"
  },
  {
   "product": "O/C(Cl)=C\\C(F)(F)F.[Br-]",
   "barrier": 21.4,
   "reaction_energy": 6.9,
   "error": 0.7,
   "type": "hydrogen shift, carried by another molecule"
  },
  {
   "product": "F.O=C(Cl)C=C(F)F.[Br-]",
   "barrier": 32.2,
   "reaction_energy": 10.5,
   "error": 0.7,
   "type": "loss of hydrogen fluoride"
  },
  {
   "product": "O=C(CBr)C(F)(F)F.[Cl-]",
   "barrier": 59.7,
   "reaction_energy": 20.2,
   "error": 0.7
  }
 ]
}